Computed barriers for different R in [R]C=CCCl with methanethiol (addition) (gas phase, no zero-point energy; relative to separate molecules; lowest routes found)

R = dimethylphosphino: CP(C)/C=C/CCl.CS → CSC(CCCl)P(C)C

barrier, kcal/mol
CP(C)/C=C/CCl.CS → CSC(CCCl)P(C)C: 44 ± 2
CS.O/C=C/CCl → CSC(O)CCCl: 41 ± 1
CS.CS(=O)(=O)/C=C/CCl → CSC(CCCl)S(C)(=O)=O: 48 ± 1
C=CCCl.CS → CSCCCCl: 47 ± 1
CS.FC/C=C/CCl → CSC(CF)CCCl: 46 ± 1
CS.OC/C=C/CCl → CSC(CO)CCCl: 42 ± 1
CS.ClC/C=C/C1CCC1 → CSC(CCCl)C1CCC1: 49 ± 1
CS.ClC/C=C/Cc1ccccc1 → CSC(CCCl)Cc1ccccc1: 51 ± 1
CS.ClC/C=C/c1ccco1 → CSC(CCCl)c1ccco1: 40 ± 2
COC(=O)/C=C/CCl.CS → COC(=O)C(CCCl)SC: 46 ± 1
CS.FC(F)/C=C/CCl → CSC(CCCl)C(F)F: 48 ± 1
CC(=O)C/C=C/CCl.CS → CSC(CCCl)CC(C)=O: 53 ± 2